Lowest calculated barriers found (electronic energies, gas phase; reactants and products apart; from a machine-learned potential)

C=P.c1cc(C2CO2)ccn1

| product | reaction energy (kcal/mol) | barrier (kcal/mol) |
|---|---|---|
| C1=N[C@@H]2C=C([C@H]3CO3)[C@H]1CP2 | -12.2 ± 0.8 | 15.6 ± 0.8 |
| CPC1C=NC=C/C1=C1\CO1 | 6.5 ± 0.8 | 37.3 ± 0.8 |
| C=P[C@@]1([C@@H]2CO2)C=CN=CC1 | 7.0 ± 0.8 | 48.4 ± 0.8 |
| C=PN1C=CC(C2CO2)C=C1 | -4.5 ± 0.8 | 54.1 ± 0.8 |

* * *

C=P.NCC1CO1

| product | reaction energy (kcal/mol) | barrier (kcal/mol) |
|---|---|---|
| CPNCC1CO1 | -32.4 ± 0.5 | 27.9 ± 0.5 |
| NCC1CCPO1 | -66.0 ± 0.5 | 41.5 ± 2.1 |
| NCC1CPCO1 | -50.5 ± 0.5 | 45.0 ± 2.1 |
| NCC1COCP1 | -46.3 ± 0.5 | 47.7 ± 0.5 |
| CP[C@@H]1O[C@H]1CN | -29.7 ± 0.5 | 47.8 ± 0.5 |
| CPC1(CN)CO1 | -28.3 ± 0.5 | 70.4 ± 0.5 |

* * *

C=P.Nc1ccc(C2CO2)cc1

| product | reaction energy (kcal/mol) | barrier (kcal/mol) |
|---|---|---|
| N=C1C=CC([C@@H]2CO2)=C[C@@H]1CP | 3.2 ± 0.8 | 24.8 ± 0.8 |
| CP[C@@H]1C=C([C@@H]2CO2)C=CC1=N | -4.6 ± 0.8 | 25.3 ± 0.8 |
| C=P[C@@H]1C=C([C@@H]2CO2)C=C[C@H]1N | 10.8 ± 0.8 | 46.2 ± 0.9 |
| C=P[C@@]1([C@@H]2CO2)C=CC(N)=CC1 | 7.9 ± 0.8 | 51.1 ± 0.9 |

* * *

C=CCC1CO1.C=P

| product | reaction energy (kcal/mol) | barrier (kcal/mol) |
|---|---|---|
| CPC/C=C/C1CO1 | -30.9 ± 0.6 | 18.3 ± 0.6 |
| C=PCCCC1CO1 | -27.4 ± 0.6 | 29.9 ± 0.6 |
| C=C[C@@H](PC)[C@@H]1CO1 | -28.7 ± 0.6 | 67.0 ± 0.7 |

* * *

C=P.CS(=O)(=O)C1CO1

| product | reaction energy (kcal/mol) | barrier (kcal/mol) |
|---|---|---|
| C1CP1.CS(=O)(=O)C=O | -20.7 ± 0.6 | 31.0 ± 0.6 |
| CS(=O)(=O)C(C=O)CP | -48.0 ± 0.6 | 34.5 ± 0.6 |
| C=S(=O)(OPC)C1CO1 | 12.5 ± 0.7 | 39.8 ± 0.7 |
| CPOS(C)(=O)=C1CO1 | 24.7 ± 0.6 | 43.3 ± 0.6 |
| CP=O.CS(=O)C1CO1 | -15.6 ± 0.6 | 53.0 ± 0.6 |

* * *

C=C(C)C1CO1.C=P

| product | reaction energy (kcal/mol) | barrier (kcal/mol) |
|---|---|---|
| C=C(CCP)C1CO1 | -23.6 ± 0.6 | 19.2 ± 0.6 |
| C/C(CCP)=C1/CO1 | -17.7 ± 0.6 | 22.4 ± 0.6 |
| CPC/C(C)=C1\CO1 | -22.2 ± 0.6 | 23.7 ± 0.6 |
| CC1=CCOPCC1 | -62.3 ± 0.6 | 34.9 ± 0.7 |

* * *

C=P.N#Cc1ccc(C2CO2)cc1

| product | reaction energy (kcal/mol) | barrier (kcal/mol) |
|---|---|---|
| N#CC1=C[C@@H]2CP[C@H]1C=C2[C@H]1CO1 | -8.0 ± 0.9 | 18.2 ± 0.9 |
| N#C[C@]12C=C[C@]([C@@H]3CO3)(C=C1)CP2 | -3.5 ± 0.9 | 20.3 ± 0.9 |
| C1=NPC[C@@H]2C=C([C@H]3CO3)C=CC=12 | 21.9 ± 1.0 | 34.6 ± 2.2 |
| C=P[C@@H]1CC(C#N)=CC=C1[C@H]1CO1 | 4.8 ± 0.9 | 49.3 ± 1.0 |

* * *

C#CCC1CO1.C=P

| product | reaction energy (kcal/mol) | barrier (kcal/mol) |
|---|---|---|
| CPC=C=CC1CO1 | -33.0 ± 0.6 | 14.6 ± 0.6 |
| C=PC(=C)CC1CO1 | -42.3 ± 0.6 | 30.8 ± 0.6 |
| C#CCC1COPC1 | -65.3 ± 0.6 | 38.9 ± 2.1 |
| C#CCC1CCPO1 | -67.7 ± 0.6 | 56.8 ± 2.1 |